Calculated start, saddle point and product (electronic energies, gas phase; ±2 kJ/mol)

CNC1CCP1 → C/N=C/CCP

16
reactant, positions in Å
C 0.418 1.896 -1.335
N -0.474 1.116 -0.492
C 0.233 0.329 0.490
C -0.692 -0.642 1.242
C -0.387 -1.899 0.408
P 1.221 -1.157 -0.217
H 0.931 2.630 -0.715
H -0.163 2.433 -2.081
H 1.177 1.289 -1.843
H -1.056 0.516 -1.066
H 0.814 1.006 1.115
H -0.340 -0.773 2.264
H -1.735 -0.321 1.270
H -0.320 -2.842 0.943
H -1.074 -2.025 -0.428
H 1.946 -1.398 0.976

16
transition state, 159 kJ/mol above the reactant
C 0.614 2.001 -1.170
N -0.191 0.943 -0.571
C -0.161 0.764 0.731
C -0.771 -0.457 1.312
C -0.370 -1.728 0.530
P 1.175 -1.437 -0.499
H 0.534 2.895 -0.556
H 0.242 2.214 -2.167
H 1.655 1.687 -1.231
H -0.161 0.037 -1.131
H 0.311 1.526 1.339
H -0.445 -0.537 2.347
H -1.861 -0.355 1.324
H -0.163 -2.504 1.264
H -1.192 -2.095 -0.090
H 1.281 -2.795 -0.903

16
product, -15 kJ/mol relative to the reactant
C 0.256 2.309 -1.076
N -0.019 0.981 -0.567
C -0.216 0.868 0.679
C -0.510 -0.449 1.328
C -0.410 -1.647 0.394
P 1.332 -1.942 -0.182
H 0.289 3.071 -0.289
H -0.510 2.579 -1.802
H 1.210 2.297 -1.601
H 1.250 -1.366 -1.463
H -0.183 1.743 1.341
H 0.176 -0.568 2.172
H -1.511 -0.389 1.765
H -0.714 -2.542 0.937
H -1.080 -1.523 -0.454
H 1.138 -3.260 -0.653

Bond lengths, start to saddle to product (Å; atoms in order): N2–H10 1.01, 1.07, 2.81; C3–P6 1.92, 2.85, 3.32; P6–H10 2.95, 2.09, 1.41


CC1(C)OC=C(N)C1(N)Cl → CC1(C)OC=C(N)C1=[NH2+].[Cl-] (dissociation)

21
reactant, positions in Å
C 1.899 0.017 0.340
C 0.653 -0.616 -0.264
C 0.985 -1.380 -1.522
O 0.161 -1.570 0.718
C -0.844 -0.957 1.406
C -1.242 0.207 0.892
N -2.208 1.142 1.308
C -0.479 0.446 -0.361
N -0.051 1.779 -0.516
Cl -1.691 0.006 -1.763
H 1.654 0.557 1.252
H 2.606 -0.779 0.568
H 2.355 0.715 -0.357
H 1.296 -0.693 -2.309
H 1.808 -2.063 -1.313
H 0.129 -1.948 -1.872
H -1.203 -1.482 2.276
H -2.996 1.148 0.672
H -2.545 0.950 2.240
H -0.783 2.416 -0.231
H 0.233 1.987 -1.462

21
transition state, 25 kJ/mol above the reactant
C 2.083 0.019 0.350
C 0.753 -0.540 -0.136
C 0.877 -1.275 -1.453
O 0.304 -1.479 0.877
C -0.790 -0.959 1.458
C -1.200 0.230 0.957
N -2.290 1.059 1.238
C -0.292 0.543 -0.088
N -0.103 1.756 -0.580
Cl -2.172 -0.053 -1.792
H 1.965 0.500 1.319
H 2.799 -0.795 0.435
H 2.465 0.751 -0.361
H 1.206 -0.583 -2.229
H 1.620 -2.063 -1.347
H -0.086 -1.678 -1.747
H -1.224 -1.551 2.247
H -2.908 1.016 0.428
H -2.792 0.770 2.064
H -0.895 2.377 -0.506
H 0.419 1.841 -1.436

21
product, -21 kJ/mol relative to the reactant
C 2.170 0.139 0.377
C 0.891 -0.589 0.008
C 1.038 -1.477 -1.213
O 0.520 -1.430 1.121
C -0.677 -0.995 1.563
C -1.222 0.061 0.887
N -2.368 0.768 1.154
C -0.269 0.360 -0.132
N -0.359 1.278 -1.040
Cl -2.902 2.595 -1.390
H 2.028 0.716 1.288
H 2.969 -0.583 0.530
H 2.460 0.818 -0.425
H 1.295 -0.878 -2.087
H 1.832 -2.200 -1.040
H 0.108 -2.006 -1.411
H -1.078 -1.528 2.410
H -2.713 1.355 0.388
H -3.095 0.248 1.614
H -1.277 1.861 -1.184
H 0.384 1.370 -1.716

Changing bonds at start, saddle and product (Å; atoms numbered as listed): C8–Cl10 1.90, 2.61, 3.68


CC(N)N(C)/C=C/F → C/N=C/CF.CC=N

19
reactant, positions in Å
C 0.445 -1.487 -1.362
C -0.123 -0.798 -0.137
N -1.525 -1.162 -0.035
N 0.071 0.659 -0.185
C 1.288 1.146 -0.824
C -0.183 1.327 1.015
C -0.576 0.798 2.175
F -0.839 1.623 3.213
H 1.524 -1.378 -1.435
H -0.011 -1.084 -2.268
H 0.205 -2.545 -1.298
H 0.384 -1.193 0.754
H -1.981 -0.639 0.699
H -1.988 -0.897 -0.896
H 1.287 2.233 -0.780
H 2.200 0.788 -0.328
H 1.315 0.851 -1.868
H -0.062 2.402 0.975
H -0.744 -0.239 2.417

19
transition state, 187 kJ/mol above the reactant
C 0.148 -1.515 -1.549
C -0.313 -1.291 -0.150
N -1.555 -0.960 0.138
N 0.852 0.460 0.372
C 1.632 1.118 -0.664
C 0.058 1.243 1.060
C -0.869 0.753 1.995
F -1.636 1.719 2.607
H 1.231 -1.471 -1.616
H -0.288 -0.785 -2.230
H -0.169 -2.510 -1.867
H 0.233 -1.799 0.633
H -1.548 -0.195 1.077
H -2.026 -0.522 -0.649
H 1.505 2.205 -0.641
H 2.691 0.894 -0.533
H 1.345 0.771 -1.658
H -0.031 2.305 0.806
H -0.571 -0.018 2.699

19
product, 23 kJ/mol relative to the reactant
C -0.189 -1.861 -1.671
C -0.969 -1.600 -0.423
N -2.096 -1.018 -0.326
N 1.160 0.716 0.457
C 1.918 1.435 -0.549
C 0.277 1.372 1.086
C -0.585 0.717 2.115
F -0.720 1.579 3.198
H 0.798 -1.404 -1.584
H -0.699 -1.465 -2.546
H -0.036 -2.933 -1.803
H -0.508 -1.943 0.502
H -1.578 0.513 1.715
H -2.426 -0.739 -1.251
H 1.642 2.492 -0.623
H 2.978 1.355 -0.313
H 1.765 0.961 -1.518
H 0.089 2.435 0.904
H -0.131 -0.208 2.459

Bond lengths, start to saddle to product (Å; atoms in order): C2–N4 1.47, 2.17, 3.27; N3–H13 1.01, 1.21, 2.60; C7–H13 2.49, 1.48, 1.09